Calculated reaction energies (gas phase, no zero-point energy; products apart; machine-learned potential, ±3 kJ/mol)

reaction, reaction energy (kJ/mol)
COC(=N)/C=C(/F)OC>>CN/C(=C\C(=O)F)OC,-125
COC(=N)/C=C(/F)OC>>COC1=CC(F)(OC)N1,83
COC(=N)/C=C(/F)OC>>CO.CO/C(F)=C\C#N,56
COC(=N)/C=C(/F)OC>>C[O+](C)C(=N)/C=C(\[O-])F,115
COC(=N)/C=C(/F)OC>>COC(=N)C(C)C(=O)F,-135
COC(=N)/C=C(/F)OC>>CO.COC(F)=C=C=N,213
COC(=N)/C=C(/F)OC>>C=C(F)OC.COC#N,116
COC(=N)/C=C(/F)OC>>CO/C(N)=C\C1(F)CO1,65